Calculated relative energies of isomers, kJ/mol (gas phase, electronic energies; best shapes found; ±3 kJ/mol)

N=C1OCC(=O)C1(N)S  0
NC1=C(NS)OCC1=O  36
Nc1c(O)coc1NS  88
N[C@H]1C(=O)CO[C@@]12NS2  107
NC1=C([O-])C[OH+]/C1=N/S  250